Computed reactions, easiest found (electronic energies, gas phase; reactants and products apart; closed-shell steps only)

Reactions of O/C=C(\CF)CBr

| product | reaction energy (eV) | barrier (eV) |
|---|---|---|
| C=C(C=O)CBr.F | 0.15 ± 0.02 | 1.32 ± 0.02 |

* * *

Reactions of C/C(O)=N\C#N.CC#CCNC

| product | reaction energy (eV) | barrier (eV) |
|---|---|---|
| CNCC1=C(C)C(C)(O)N=C=N1 | 0.09 ± 0.04 | 1.74 ± 0.04 |

* * *

Reactions of C=C(C#CN=O)CBr

| product | reaction energy (eV) | barrier (eV) |
|---|---|---|
| C=O.N#CC#CCBr | -1.86 ± 0.02 | 1.82 ± 0.03 |
| C=C1C/C1=C(\Br)N=O | 0.13 ± 0.02 | 2.57 ± 0.09 |
| C=C(CBr)C(=O)C#N | -3.79 ± 0.02 | 2.90 ± 0.03 |

* * *

Reactions of C=C(C)SNS.N=C(O)/C=C\O

| product | reaction energy (eV) | barrier (eV) |
|---|---|---|
| CC(C)(SNS)C(C=O)C(=N)O | -0.81 ± 0.04 | 1.77 ± 0.04 |
| C[C@@H](C[C@H](C=O)C(=N)O)SNS | -0.71 ± 0.04 | 1.87 ± 0.04 |
| CC(CO/C=C\C(=N)O)SNS | -0.11 ± 0.04 | 2.81 ± 0.04 |

* * *

Reactions of BSCC1CCN(C)CC1=O

| product | reaction energy (eV) | barrier (eV) |
|---|---|---|
| CN1CC[C@@H]2CSBO[C@H]2C1 | -2.02 ± 0.03 | 1.02 ± 0.03 |
| BSCC(CCN=C)C(=C)O | 0.87 ± 0.03 | 2.60 ± 0.03 |
| BSCC1CCN(C)C=C1O | 0.36 ± 0.03 | 3.09 ± 0.03 |
| BSCC(CC)C(=O)CN=C | 0.51 ± 0.03 | 5.10 ± 0.03 |

* * *

Reactions of N#CC(CB(O)O)c1ccccc1

| product | reaction energy (eV) | barrier (eV) |
|---|---|---|
| N=C1OB(O)CC1c1ccccc1 | 0.02 ± 0.04 | 2.76 ± 0.04 |
| N#C[C@@H]1CB(O)O[C@H]2C=CC=C[C@H]12 | 1.03 ± 0.04 | 3.51 ± 0.04 |

* * *

Reactions of CC(C#N)c1ccccc1

| product | reaction energy (eV) | barrier (eV) |
|---|---|---|
| CC1(c2ccccc2)C=N1 | 1.73 ± 0.03 | 3.35 ± 0.09 |

* * *

Reactions of COC(=O)C(C#N)Cc1ccc(N)cc1

| product | reaction energy (eV) | barrier (eV) |
|---|---|---|
| COC(=O)C(C#N)CC1=CCC(=N)C=C1 | 1.21 ± 0.05 | 3.95 ± 0.05 |

* * *

Reactions of CC#CC(C)C#N

| product | reaction energy (eV) | barrier (eV) |
|---|---|---|
| C=C=C1C(=N)C1C | 1.93 ± 0.02 | 3.02 ± 0.02 |
| C#N.C=C=C=CC | 1.59 ± 0.02 | 3.47 ± 0.02 |
| C=CC#CC.[C-]#[NH+] | 1.79 ± 0.02 | 4.05 ± 0.02 |
| CC=C=C(C)C#N | -0.10 ± 0.02 | 4.15 ± 0.02 |

* * *

Reactions of N#CCCc1ccncc1

| product | reaction energy (eV) | barrier (eV) |
|---|---|---|
| C=C=NC1C=NC=CC1=C | 2.69 ± 0.03 | 3.10 ± 0.03 |

* * *

Reactions of COc1ccc(C(C#N)CCCl)cc1

| product | reaction energy (eV) | barrier (eV) |
|---|---|---|
| C=CCl.COc1ccc(C=C=N)cc1 | 2.18 ± 0.04 | 3.08 ± 0.04 |
| C=CCl.COC1=CC/C(=C/C#N)C=C1 | 2.27 ± 0.04 | 3.12 ± 0.04 |

* * *

Reactions of COCCCC#N

| product | reaction energy (eV) | barrier (eV) |
|---|---|---|
| C=CCC#N.CO | 0.82 ± 0.02 | 3.19 ± 0.02 |
| C=C=N.C=COC | 2.07 ± 0.02 | 3.25 ± 0.02 |
| C/N=C1/CCCO1 | -0.25 ± 0.02 | 3.86 ± 0.02 |
| COCCC=C=N | 1.23 ± 0.02 | 4.08 ± 0.02 |
| COCC1CC1=N | 1.77 ± 0.02 | 5.05 ± 0.02 |